Computed reactions, easiest found (electronic energies, gas phase; reactants and products apart)

Start: C=COC.O=C/C=C/F
- CO[C@H]1C[C@@H](F)C=CO1: barrier 0.77 ± 0.03 eV   ΔE = -1.41 ± 0.03 eV  ([4+2] cycloaddition)
- CO/C=C/C(F)/C=C\O: barrier 1.33 ± 0.03 eV   ΔE = -0.72 ± 0.03 eV  (addition)
- COCCC(F)C=C=O: barrier 1.70 ± 0.09 eV   ΔE = -0.98 ± 0.03 eV  (addition)
- CO[C@H]1C[C@H](F)[C@H]1C=O: barrier 1.86 ± 0.09 eV   ΔE = -0.79 ± 0.03 eV  ([2+2] cycloaddition)
- COC(C)OC=C=CF: barrier 2.06 ± 0.03 eV   ΔE = +0.23 ± 0.03 eV  (addition)


Start: C=COC.O=C/C=C\c1cccs1
- CO[C@H]1COC=C[C@H]1c1cccs1: barrier 1.58 ± 0.04 eV   ΔE = -0.96 ± 0.04 eV  ([4+2] cycloaddition)
- CO[C@H](C)[C@@H](C=C=O)c1cccs1: barrier 1.88 ± 0.04 eV   ΔE = -0.89 ± 0.04 eV  (addition)


Start: CN.NC(=O)/C=C\C=O
- CNC(O)/C=C\C(N)=O: barrier 0.97 ± 0.03 eV   ΔE = -0.67 ± 0.03 eV  (addition)
- CN.NC(=O)C=C=CO: barrier 1.29 ± 0.03 eV   ΔE = +0.88 ± 0.03 eV
- CNC(N)(O)/C=C\C=O: barrier 1.64 ± 0.03 eV   ΔE = +0.13 ± 0.03 eV  (addition)


Start: CN.NC/C=C\C=O
- NCC(/C=C\O)CN: barrier 2.14 ± 0.03 eV   ΔE = -0.83 ± 0.02 eV  (addition)


Start: C/C=C\C=O.CN
- CNC(C)/C=C\O: barrier 0.57 ± 0.02 eV   ΔE = -0.68 ± 0.02 eV  (addition)
- C/C=C\C(O)NC: barrier 1.27 ± 0.02 eV   ΔE = -0.44 ± 0.02 eV  (addition)


Start: CN.O=C/C=C/C1CCC1
- CNC(O)/C=C/C1CCC1: barrier 1.34 ± 0.03 eV   ΔE = -0.39 ± 0.03 eV  (addition)
- CNC(/C=C/O)C1CCC1: barrier 2.28 ± 0.03 eV   ΔE = -0.22 ± 0.03 eV  (addition)
- CNC(C=O)CC1CCC1: barrier 2.44 ± 0.03 eV   ΔE = -0.65 ± 0.03 eV  (addition)